Calculated relative energies of isomers, kJ/mol (gas phase, electronic energies; best shapes found; machine-learned potential, ±3 kJ/mol)

| isomer | energy |
|---|---|
| C=C(C=N)CC(=N)/C(N)=N\S | 0 |
| C=C(C=N)CC(=N)/C(N)=[NH+]\[S-] | 22 |
| CC1(CC(=N)/C(N)=N\S)C=N1 | 90 |